Computed reactions, easiest found (electronic energies, gas phase; products apart, ions in contact; closed-shell steps only)

product, barrier, reaction energy (kJ/mol)

CN/C(C)=C(/C=O)C(C)O
C=C(NC)/C(=C\O)C(C)O	126 ± 3	+52 ± 3  ([1,5] hydrogen shift)
C/C=C(C=O)/C(C)=N/C.O	134 ± 3	+72 ± 3  (loss of water)
CC=O.CNC(C)=C=CO	219 ± 3	+183 ± 3  (loss of acetaldehyde)
CN[C@H]1COC=C1[C@H](C)O	332 ± 3	+56 ± 3
C.CNC(C)=C(C=O)C=O	383 ± 3	-2 ± 3  (loss of methane)


CC/C(=C/O)C(C)(C)CC
C.CC/C(C)=C(\C=O)CC	258 ± 2	+16 ± 2  (loss of methane)
C.CC/C(C)=C(/C=O)CC	263 ± 2	+16 ± 2  (loss of methane)
C=C.CCC(CO)=C(C)C	265 ± 2	+107 ± 2  (loss of ethylene)
CC.CCC(C=O)=C(C)C	266 ± 2	+24 ± 2  (loss of ethane)
CCC(C=O)C(C)(C)CC	280 ± 2	-38 ± 2  ([1,3] hydrogen shift)
CCC(C)(C)[C@H]1[C@@H](C)[C@@H]1O	325 ± 2	+40 ± 2
CC[C@]1(CO)[C@@H](C)C1(C)C	356 ± 9	+26 ± 2


C=CC([O-])OO
C=CC(O)O[O-]	29 ± 1	+20 ± 1  ([1,4] hydrogen shift)
C=C.O=CO[O-]	131 ± 1	-5 ± 1  (loss of ethylene)
C=C[O-].O=CO	144 ± 1	-280 ± 1  (loss of formic acid)


[O-]/C(Cl)=C\O
O=C(Cl)C[O-]	202 ± 2	+23 ± 1  ([1,2] hydrogen shift)
[O-]/C=C(\O)Cl	230 ± 2	+55 ± 1